Computed reactions and barriers (electronic energies, gas phase; products apart; ±0.019 eV)

C=CC/C(=[CH:1]/C)[CH:2](C)[CH2:3][OH:4]>>C=CC/C([CH2:1]C)=[CH:2]/C.[CH2:3]=[O:4]
broken C2–C3, O4–H5; formed C1–H5
Ea = 2.08 eV; energy change 0.78 eV

C=CC/[C:1](C(C)C[OH:3])=[CH:2]/C>>C=CC[C@H:1]1[C@H](C)C[O:3][C@H:2]1C
broken O3–H4; formed C1–H4, C2–O3
Ea = 3.22 eV; energy change -0.49 eV

C=CC/C(=C/[CH3:1])[CH:2](CO)[CH3:3]>>C=CC/C(C=[CH2:1])=[CH:2]/CO.[CH4:3]
broken C1–H4, C2–C3; formed C3–H4
Ea = 3.72 eV; energy change 0.80 eV

CC(CO)/C(C[CH:2]=[CH2:1])=[CH:3]\C>>CC(CO)C1=[C:3](C)[CH2:1][CH2:2]C1
broken C3–H4; formed C1–C3, C2–H4
Ea = 4.47 eV; energy change -0.95 eV

CC1=CCCC(F)/C1=[C:1](\[OH:2])[F:3]>>CC1=CCCC(F)C1=[C:1]=[O:2].[FH:3]
broken C1–F3, O2–H4; formed F3–H4
Ea = 2.30 eV; energy change 0.33 eV

C=[C:1]1C[C:2]1(C)/C(C)=C(/Br)[SH:3]>>C=[CH:1]C/[C:2](C)=C(\C)C(Br)=[S:3]
broken C1–C2, S3–H4; formed C1–H4
Ea = 1.69 eV; energy change -0.86 eV